[1,3] shift of a group: 6 computed examples (gas phase, no zero-point energy; closed-shell steps only)

reaction energy, barrier in kcal/mol
- O=CC1=CCNC1 → C=CC1(C=O)CN1: 21 ± 1, 67 ± 2
- C=C1OC(=O)[SiH2]CC(C)O1 → CC1C[SiH2]C(=O)CC(=O)O1: -16 ± 1, 36 ± 1
- CC1=CNOC(Cl)CC1 → C[C@]1(C=N)CC[C@H](Cl)O1: -38 ± 1, 36 ± 2
- CCNC(=O)C=O → CCOC(=N)C=O: 17 ± 1, 74 ± 1
- COC(=C=N)C[SiH3] → C=C(OC)C(=N)[SiH3]: -14 ± 1, 46 ± 1
- COS(=O)(=O)OC → C[O+](C)S(=O)(=O)[O-]: 12 ± 1, 68 ± 1